Easiest reactions found, calculated (gas phase, electronic energies; products apart; closed-shell steps only; from a machine-learned potential, ±0.6 kcal/mol)

Start: C=CN(O)C(=O)OC
  C=CN=O.CO.[C-]#[O+]   ΔE 48.1 kcal/mol, Ea = 70.4 kcal/mol
  C#C.CO/C(O)=N/O   ΔE 48.8 kcal/mol, Ea = 85.1 kcal/mol
  C=CN(O)[C]O.C=O   ΔE 64.6 kcal/mol, Ea = 95.2 kcal/mol